Calculated reactions, lowest barriers found (gas phase, electronic energies; reactants and products apart; closed-shell steps only; machine-learned potential)

C=C(C=O)NC.N=CC1(O)N=N1

| product | barrier (kcal/mol) | reaction energy (kcal/mol) | kind |
|---|---|---|---|
| C/N=C(/C=O)CC(N)C1(O)N=N1 | 35.2 ± 0.8 | -16.9 ± 0.8 | addition |

---

S=C1OCS[C@@H]2C[C@@H]12

| product | barrier (kcal/mol) | reaction energy (kcal/mol) | kind |
|---|---|---|---|
| CC1=CSCOC1=S | 40.6 ± 2.1 | -41.3 ± 0.6 |  |
| SC1=C2CC2SCO1 | 53.9 ± 0.6 | -2.3 ± 0.6 |  |

---

C/N=C/OCNC(C)O

| product | barrier (kcal/mol) | reaction energy (kcal/mol) | kind |
|---|---|---|---|
| C/N=C/OCN.CC=O | 43.2 ± 0.6 | 13.0 ± 0.6 | loss of acetaldehyde |
| CC(O)NCN(C)C=O | 43.2 ± 0.6 | -14.6 ± 0.6 | [1,3] shift of a group |
| C/C=N/CO/C=N/C.O | 61.0 ± 0.6 | 14.8 ± 0.6 | loss of water |
| C/C=N\CO/C=N/C.O | 61.4 ± 0.6 | 19.6 ± 0.6 | loss of water |
| C=CNCO/C=N/C.O | 65.0 ± 0.6 | 18.0 ± 0.6 | loss of water |

---

C=NC1=C(C)OPCO1

| product | barrier (kcal/mol) | reaction energy (kcal/mol) | kind |
|---|---|---|---|
| C=NC(=O)C(C)=O.C=P | 47.8 ± 0.7 | 23.7 ± 0.6 | retro-[4+2] cycloaddition |
| C=NC(=O)C(C)OP=C | 47.9 ± 0.7 | -4.2 ± 0.6 |  |
| C=N/C(O)=C(\C)OP=C | 61.4 ± 0.6 | 2.9 ± 0.6 |  |
| C=NC(OC=P)C(C)=O | 78.2 ± 0.7 | 20.3 ± 0.6 |  |
| C=C=C(N=C)OCPO | 87.0 ± 0.6 | 32.5 ± 0.6 |  |

---

CC(C(=S)CS)C(C)(C)N

| product | barrier (kcal/mol) | reaction energy (kcal/mol) | kind |
|---|---|---|---|
| C[C@@H]([C@H]1CSS1)C(C)(C)N | 56.4 ± 2.1 | 1.1 ± 0.7 |  |
| CC(/C(S)=C/S)C(C)(C)N | 62.0 ± 0.7 | 2.4 ± 0.7 | [1,3] hydrogen shift |
| C=C(C)C(C)C(=S)CS.N | 73.9 ± 0.7 | 15.8 ± 0.7 | loss of ammonia |
| CCC(C)(C)N.S=C1CS1 | 81.8 ± 0.7 | 25.5 ± 0.7 |  |
| C=S.CC(C=S)C(C)(C)N | 84.3 ± 0.7 | 31.9 ± 0.7 |  |

---

C/C=C(\N)C(C)(N)ON

| product | barrier (kcal/mol) | reaction energy (kcal/mol) | kind |
|---|---|---|---|
| C/C=C(\N)C(C)=N.NO | 52.8 ± 0.7 | 12.5 ± 0.6 |  |
| CC[C@@]1(N)N[C@]1(C)ON | 63.1 ± 0.6 | 15.8 ± 0.6 |  |
| C=C(ON)/C(N)=C/C.N | 82.7 ± 0.6 | 21.1 ± 0.6 | loss of ammonia |

---

CC/C=C(/Cl)Br.CN(P)/N=C\Cl

| product | barrier (kcal/mol) | reaction energy (kcal/mol) | kind |
|---|---|---|---|
| CC[C@@H](PN(C)/N=C\Cl)[C@H](Cl)Br | 34.2 ± 0.9 | -27.4 ± 0.8 | addition |

---

CC(=N)C(N)S

| product | barrier (kcal/mol) | reaction energy (kcal/mol) | kind |
|---|---|---|---|
| CC(=N)C([NH3+])[S-] | 25.9 ± 0.4 | 13.9 ± 0.4 | [1,3] hydrogen shift |
| C/C(N)=C(\N)S | 67.3 ± 0.4 | 0.2 ± 0.4 | [1,3] hydrogen shift |
| CC(=N)C(N)=S.[H][H] | 73.7 ± 0.4 | 12.4 ± 0.4 | loss of hydrogen |
| C.N=C1SC1N | 79.8 ± 0.4 | 22.1 ± 0.4 | loss of methane |
| CC(=N)C(=N)S.[H][H] | 105.3 ± 0.4 | 23.7 ± 0.4 | loss of hydrogen |

---

C=C1OCS[C@@H](Br)[C@]1(C)[SiH3]

| product | barrier (kcal/mol) | reaction energy (kcal/mol) | kind |
|---|---|---|---|
| CC1=[O+]CS[C@@H](Br)[C@]1(C)[SiH2-] | 57.9 ± 0.7 | 32.0 ± 0.7 | [1,4] hydrogen shift |
| C=C[C@@]1(C)[SiH2]OCS[C@H]1Br | 75.7 ± 0.7 | -33.3 ± 0.7 |  |
| C[C@@]12[SiH2]C[C@@H]1OCS[C@H]2Br | 85.5 ± 0.8 | -5.8 ± 0.7 |  |
| C=C[C@@](C)([SiH3])[C@H](Br)SC=O | 96.8 ± 0.7 | -0.3 ± 0.7 |  |

---

COC(=C=O)/N=C(\C)N

| product | barrier (kcal/mol) | reaction energy (kcal/mol) | kind |
|---|---|---|---|
| C=C(N)/N=C(\C=O)OC | 26.8 ± 0.6 | -11.2 ± 0.6 | [1,5] hydrogen shift |

---

CC#CB(CBr)C(C)N

| product | barrier (kcal/mol) | reaction energy (kcal/mol) | kind |
|---|---|---|---|
| CC#CCB(Br)C(C)N | 39.0 ± 0.7 | -12.3 ± 0.6 |  |
| CC#C[B-]1(CBr)CC1[NH3+] | 62.6 ± 0.7 | 25.1 ± 0.7 |  |
| CC1=CB(CBr)C(N)C1 | 92.1 ± 0.6 | -23.5 ± 0.7 |  |

---

CB(CN)C(=O)O

| product | barrier (kcal/mol) | reaction energy (kcal/mol) | kind |
|---|---|---|---|
| CB(O)CN.[C-]#[O+] | 11.0 ± 0.5 | -24.2 ± 0.5 | loss of carbon monoxide |
| CB1OC1(O)CN | 63.5 ± 0.5 | 0.8 ± 0.5 |  |
| O=C(O)[BH-]1CC[NH2+]1 | 63.6 ± 0.5 | -5.7 ± 0.5 |  |